[4+2] cycloaddition, calculated barrier and reaction energy (gas phase, electronic energies; relative to separate molecules; closed-shell steps only)

(barrier, reaction energy; kcal/mol)
- C/C=C(/N)N=S.C1=C2SCCC12 → C[C@@H]1C(N)=NS[C@H]2[C@@H]3CCS[C@@]132: -4.0 ± 2.2, -105.3 ± 2.2
- C=C=C1OOC1=C=O.O=C1O/C1=N\S → C=C1C2=C(OO2)C(=O)N(S)C12OC2=O: 6.7 ± 1.0, -80.9 ± 1.0
- NCC(=O)S.Oc1ccoc1 → NC[C@@]1(S)O[C@H]2C=C(O)[C@@H]1O2: 22.7 ± 0.8, 7.1 ± 0.8
- C=C(O)C=C=N.ClN1CC=CO1 → N=C1C=C(O)C[C@@H]2ON(Cl)C[C@H]12: 24.4 ± 0.9, -58.8 ± 0.8
- C=C(F)C#N.C=C/C=C\F → N#C[C@@]1(F)CCC=C[C@H]1F: 24.6 ± 0.7, -45.3 ± 0.7
- C=C(F)C#N.C=C/C=C\F → N#C[C@@]1(F)CC=C[C@H](F)C1: 25.2 ± 0.7, -47.0 ± 0.7
- C=CCP(C)Br.CC#CC(O)=S → CC1=C=C(O)SCC1CP(C)Br: 26.7 ± 0.8, -14.4 ± 0.9
- C=NC#CC#N.Oc1nnc(O)[nH]1 → C=NC1=C(C#N)[C@@]2(O)N=N[C@]1(O)N2: 30.1 ± 0.9, -9.9 ± 0.9
- C/C=N\N=C\C.N#CC1=CCS1 → C/C=N\N1[C@@H](C)N=C=C2SC[C@@H]21: 38.2 ± 0.8, 33.1 ± 0.8
- N#CSN1CP1.O=C1C=CN=N1 → C1=C2N=NC1N=C(SN1CP1)O2: 56.4 ± 0.8, 49.9 ± 0.9